Calculated reactions, lowest barriers found (gas phase, no zero-point energy; reactants and products apart; closed-shell steps only; machine-learned potential)

CCN(C)C.FC1=C(F)S1

| product | reaction energy (kJ/mol) | barrier (kJ/mol) |
|---|---|---|
| CC[N+](C)(C)C1(F)S[C-]1F | -94 ± 3 | 6 ± 3 |
| CN(C)CC/C(F)=C(\F)S | -307 ± 3 | 222 ± 3 |

C#CC(=C)C(C)(N)C(C)=O

| product | reaction energy (kJ/mol) | barrier (kJ/mol) |
|---|---|---|
| C#CC(=C)C(C)(N)C(=C)O | +37 ± 3 | 301 ± 3 |
| C=C1NC(C)(C(C)=O)C1=C | -43 ± 3 | 315 ± 3 |
| C[C@@]12C=C=C(CO1)[C@@]2(C)N | +237 ± 3 | 324 ± 3 |
| C=C1CC(=O)C(C)(N)C1=C | -131 ± 3 | 343 ± 9 |

CCCOC(=O)CC(C)F

| product | reaction energy (kJ/mol) | barrier (kJ/mol) |
|---|---|---|
| C=CC.CC(F)CC(=O)O | +66 ± 3 | 231 ± 3 |
| C/C=C/C(=O)OCCC.F | +55 ± 3 | 244 ± 3 |
| C=CCC(=O)OCCC.F | +74 ± 3 | 259 ± 3 |
| CCCO/C(O)=C\C(C)F | +115 ± 3 | 305 ± 3 |
| C=C(O)OCCC.C=CF | +223 ± 3 | 317 ± 3 |
| CC(F)C=C=O.CCCO | +176 ± 3 | 320 ± 3 |